Isomers, calculated energies in eV (gas phase, no zero-point energy; best shapes found; from a machine-learned potential)

isomer,energy
COC1(C)CCC(=O)S1,0.00
COC1CCC(=O)SC1,0.33 ± 0.03
CC1(S)CCC(=O)CO1,0.36 ± 0.03
COC(=S)CCC(C)=O,0.43 ± 0.03
C=C(CCC(O)=S)OC,0.92 ± 0.03
COC(C)(S)CC=C=O,1.35 ± 0.03

isomer,energy
O=C(F)NCCBr,0.00
O=C(Br)NCCF,0.42 ± 0.02
FC1(Br)NCCO1,1.04 ± 0.02
OCC/N=C(/F)Br,1.52 ± 0.02
OCC/N=C(\F)Br,1.62 ± 0.02

isomer,energy
C[C@@H]1CC(=N)[C@H](O)C=N1,0.00
C=N[C@@]1(C)C[C@]1(N)C=O,1.10 ± 0.03
C=NC(C)CC(N)=C=O,1.13 ± 0.03

isomer,energy
COC(Cl)[SiH2]O[SiH3],0.00
COC([SiH3])O[SiH2]Cl,0.29 ± 0.02
COC(O[SiH3])[SiH2]Cl,0.43 ± 0.02
C[OH+]C(O[SiH3])[SiH-]Cl,2.80 ± 0.02

isomer,energy
CC1=C(C)C(C)(CO)OC1,0.00
CC1=C(C)C(CO)COC1,0.30 ± 0.02
C=C(CO)/C(C)=C(/C)CO,0.94 ± 0.02
CC1=C(CO)CC1(C)CO,1.00 ± 0.02
C=C(CO)[C@@H](C)[C@@]1(C)CO1,1.18 ± 0.02

isomer,energy
BOC1(SC)CCCO1,0.00
[BH3-]O/C(CC(C)=O)=[S+]\C,1.06 ± 0.03
[BH3-]OC(/C=C/CO)=[S+]\C,1.85 ± 0.03
[BH3-]OC(/C=C\CO)=[S+]\C,1.90 ± 0.03
[BH3-]O/C(CC1CO1)=[S+]\C,2.31 ± 0.03

isomer,energy
COC1=P[C@@H](S)[C@@H]1CBr,0.00
COC(=P)/C(=C/S)CBr,0.26 ± 0.03
COC1=C(CBr)C(S)P1,0.30 ± 0.03
COC(=P)/C(=C\S)CBr,0.33 ± 0.03
C/[O+]=C1\P[C@@H]([S-])[C@@H]1CBr,2.36 ± 0.09

isomer,energy
C/C(CC(C)[SiH2]C=O)=N\O,0.00
C/C(=N\O)[C@@H]1[C@@H](C)[SiH2][C@@H]1O,0.25 ± 0.03
C/C(=C/C(C)[SiH2]C=O)NO,0.58 ± 0.03

isomer,energy
O=C1SCOC12CC2,0.00
O=C=C1CCSCO1,0.61 ± 0.02
C=CC1=C(O)SCO1,0.62 ± 0.02
O=CC1(OC=S)CC1,0.67 ± 0.02
O=C(SCO)C1=CC1,1.54 ± 0.02
O[C@@]12S[C@@H]1OC21CC1,1.88 ± 0.02
O[C@@]12SCO[C@]13C[C@@H]32,2.06 ± 0.03

isomer,energy
CCC1=C(C=O)CNC1N,0.00
C/C=C1/[C@@H](C=O)CN[C@@H]1N,0.29 ± 0.03
CC/C=C(\C=O)CNC=N,0.29 ± 0.03
CC/C(C=N)=C(\C=O)CN,0.59 ± 0.03
CC[C@@]12N[C@@H]1NC[C@H]2C=O,0.66 ± 0.03
NC1NC/C(=C/O)C12CC2,0.91 ± 0.03
CCC1C(=[NH2+])NC/C1=C\[O-],1.03 ± 0.03
CC[C@@]12[C@@H](C=O)CN1[C@@H]2N,1.52 ± 0.03